Computed reactions, easiest found (electronic energies, gas phase; relative to separate molecules; products apart, ions in contact)

product, reaction energy, barrier (eV)

**C/C(C=O)=C/N.CO/C(N)=N/N**
C/C(C=N)=C\[O-].CO/C(N)=[NH+]/N	1.15 ± 0.04	1.26 ± 0.04  (hydrogen transfer between molecules)
CO/C(=N/N)N[C@H](N)[C@H](C)C=O	-0.18 ± 0.04	2.26 ± 0.04  (addition)
**CO/C([NH-])=N\CSC**
CO.CS/C=N\[C-]=N	1.29 ± 0.02	1.49 ± 0.02  (loss of methanol)
CO.CS/C=N/[C-]=N	1.32 ± 0.02	1.53 ± 0.02  (loss of methanol)
COCN=C=N.C[S-]	0.70 ± 0.02	2.45 ± 0.03
COC(=N)N(C)C[S-]	-0.42 ± 0.03	2.72 ± 0.03  ([1,3] shift of a group)
**FC#CC1CO1**
O=CCC#CF	-1.01 ± 0.02	2.25 ± 0.09
FC1=C=CCO1	-0.56 ± 0.02	2.29 ± 0.02  ([1,3] shift of a group)
CC(=O)C#CF	-1.24 ± 0.02	2.79 ± 0.09
**CCC1=C(F)S1.CCCP(C)O**
CCCP(C)(=O)S/C(=C\F)CC	-3.66 ± 0.04	0.75 ± 0.04
CC[C@H](C(F)=S)[C@@H](CC)P(C)O	-2.72 ± 0.04	0.97 ± 0.09
CCCP(C)O[C@]1(CC)S[C@H]1F	-2.27 ± 0.04	1.05 ± 0.04  (addition)
**C=CC[C@H]1CON[C@H]2O[C@@H]12**
C=CCC1CONCC1=O	-0.95 ± 0.03	1.66 ± 0.03
C=CC[C@H]1CON=C[C@H]1O	-0.79 ± 0.03	2.45 ± 0.03
C=CC[C@@H](C=O)[C@@H]1O[C@@H]1N	-1.47 ± 0.03	2.56 ± 0.09
C=CCC1CONC(=O)C1	-1.49 ± 0.03	3.12 ± 0.10
C=CCC1COC=NOC1	-0.47 ± 0.03	4.04 ± 0.03
**F[C@]1(P)S[C@@H]2OC[C@@]21F**
FC(=P)[C@@]1(F)CO[C@H]1S	0.24 ± 0.03	2.38 ± 0.03
FC(P)=S.FC1=COC1	1.54 ± 0.03	3.19 ± 0.09  (retro-[2+2] cycloaddition)
**C[C@H](O)[C@H]([SiH3])NC=C=N**
C[C@H](O)[C@H]([SiH3])/N=C/C=N	-0.85 ± 0.03	2.15 ± 0.03  ([1,3] hydrogen shift)
C/C(O)=C\[SiH3].N=CC=N	-0.22 ± 0.03	2.32 ± 0.03
C[C@@H]1OC(=N)CN[C@H]1[SiH3]	-1.35 ± 0.03	2.59 ± 0.03
C/C=C(\[SiH3])NC=C=N.O	0.40 ± 0.03	2.85 ± 0.03  (loss of water)
**CC(Cl)=C(O)O.O=C(Cl)SC=S**
CC(Cl)(SCSC(=O)Cl)C(=O)O	-1.61 ± 0.04	0.41 ± 0.04  (addition)
C[C@](Cl)(C(=O)O)[C@@](O)(Cl)SC=S	-1.06 ± 0.04	0.42 ± 0.04  (addition)
C[C@](Cl)(C(=O)O)[C@H](S)SC(=O)Cl	-1.75 ± 0.04	0.43 ± 0.04  (addition)
C=C(Cl)C(O)(O)C(S)SC(=O)Cl	-0.62 ± 0.04	0.96 ± 0.04  (addition)
C/C(Cl)=C(/O)OC(O)(Cl)SC=S	0.25 ± 0.04	1.65 ± 0.04  (addition)